Calculated reactions and barriers (gas phase, electronic energies; reactants and products apart)

CCCN(O)[C:1]1=C(C)[NH:2]1 → CCCN(O)[C:1]C(C)=[NH:2] (ring opening): broken C1–N2; activation energy 9.4 ± 0.6 kcal/mol   ΔE = -35.2 ± 0.7 kcal/mol

C[CH2:1][CH2:2][N:3](O)C1=[C:4](C)N1 → C[CH:1]=[CH2:2].C[CH:4]1N/C1=[N:3]/O (loss of propene): broken C1–H5, C2–N3; formed C4–H5; activation energy 42.6 ± 0.6 kcal/mol   ΔE = -15.5 ± 0.7 kcal/mol

* * *

C[C:3](CON)=[S:4].NC1O[CH:1]=C1[OH:2] → C[C@:3](CON)([C@@H:1]1O[C@@H](N)C1=[O:2])[SH:4] (addition): broken O2–H5; formed C1–C3, H5–S4; activation energy 12.6 ± 0.8 kcal/mol   ΔE = -42.0 ± 0.8 kcal/mol

CC(=[S:3])[CH2:4]ON.NC1O[CH:1]=[C:2]1O → C/C([S:3][C@@:2]1(O)[C@H](N)O[CH2:1]1)=[CH:4]\ON (addition): broken C4–H5; formed C1–H5, C2–S3; activation energy 24.5 ± 0.8 kcal/mol   ΔE = -34.2 ± 0.8 kcal/mol

NC1O[CH:1]=[C:2]1O.NOCC([CH3:3])=[S:4] → NOCC(=[CH2:3])[S:4][C@@:2]1(O)[C@H](N)O[CH2:1]1 (addition): broken C3–H5; formed C1–H5, C2–S4; activation energy 27.5 ± 0.8 kcal/mol   ΔE = -28.2 ± 0.8 kcal/mol

* * *

C/C=C\C1[SiH2]C([NH:1]C)=[N:2]S1 → C/C=C\C1[SiH2]/C(=[N:1]\C)[NH:2]S1 ([1,3] hydrogen shift): broken N1–H3; formed N2–H3; activation energy 53.7 ± 0.7 kcal/mol   ΔE = +9.4 ± 0.7 kcal/mol

C/C=C\[CH:1]1[SiH2:2]C(NC)=N[S:3]1 → C/C=C\[CH2:1]/[SiH:2]=C(\N=[S:3])NC (rearrangement): broken C1–S3, Si2–H4; formed C1–H4; activation energy 77.4 ± 0.7 kcal/mol   ΔE = +41.8 ± 2.1 kcal/mol

C/C=C\C1S[N:2]=C(NC)[SiH2:1]1 → C/C=C\C1S[NH:2]C(NC)=[SiH:1]1 ([1,3] hydrogen shift): broken Si1–H3; formed N2–H3; activation energy 82.0 ± 0.7 kcal/mol   ΔE = +26.4 ± 0.7 kcal/mol